Calculated reactions (gas phase, electronic energies; relative to separate molecules; ±4 kJ/mol)

FC[c:2]1[nH]cc[cH:1]1.c1c[cH:4]nc[cH:3]1 → FC[C@:2]12NC=C[C@H:1]1[C@H:3]1C=C[C@@H:4]2N=C1 ([4+2] cycloaddition): formed C1-C3, C2-C4; Ea = 171 kJ/mol; reaction energy 67 kJ/mol


CC[c:1]1cc[cH:2][nH]1.c1cn[cH:4][cH:3]c1 → CC[C@:1]12C=C[C@H:2](N1)[C@H:3]1C=CC=N[C@@H:4]21 ([4+2] cycloaddition): formed C1-C4, C2-C3; Ea = 178 kJ/mol; reaction energy 100 kJ/mol

CC[c:2]1[nH]cc[cH:1]1.c1c[cH:4]cn[cH:3]1 → CC[C@@:2]12NC=C[C@@H:1]1[C@H:3]1C=C[C@@H:4]2C=N1 ([4+2] cycloaddition): formed C1-C3, C2-C4; Ea = 178 kJ/mol; reaction energy 71 kJ/mol


Brc1c[cH:1][cH:2][nH]1.c1c[cH:4]cn[cH:3]1 → BrC1=C[C@H:1]2[C@@H:2](N1)[C@H:4]1C=C[C@@H:3]2N=C1 ([4+2] cycloaddition): formed C1-C3, C2-C4; Ea = 169 kJ/mol; reaction energy 63 kJ/mol

Br[c:2]1[nH]cc[cH:1]1.c1c[cH:4]nc[cH:3]1 → Br[C@@:2]12NC=C[C@@H:1]1[C@@H:4]1C=C[C@H:3]2C=N1 ([4+2] cycloaddition): formed C1-C4, C2-C3; Ea = 173 kJ/mol; reaction energy 47 kJ/mol

Br[c:1]1cc[cH:2][nH]1.c1c[cH:4][cH:3]cn1 → Br[C@:1]12C=C[C@H:2](N1)[C@H:4]1C=CN=C[C@@H:3]21 ([4+2] cycloaddition): formed C1-C3, C2-C4; Ea = 181 kJ/mol; reaction energy 98 kJ/mol

Br[c:2]1[nH]cc[cH:1]1.c1c[cH:4]cc[n:3]1 → Br[C@@:2]12NC=C[C@@H:1]1[N:3]1C=C[CH:4]2C=C1 ([4+2] cycloaddition): formed C1-N3, C2-C4; Ea = 214 kJ/mol; reaction energy 128 kJ/mol


OCc1c[cH:1][cH:2][nH]1.c1c[cH:4]cn[cH:3]1 → OCC1=C[C@@H:1]2[C@H:2](N1)[C@H:3]1C=C[C@@H:4]2C=N1 ([4+2] cycloaddition): formed C1-C4, C2-C3; Ea = 176 kJ/mol; reaction energy 70 kJ/mol

OCc1ccc[nH:1]1.c1cn[cH:3][cH:2]c1 → OCc1ccc[n:1]1[CH:3]1N=CC=C[CH2:2]1 (addition): broken N1-H4; formed N1-C3, H4-C2; Ea = 320 kJ/mol; reaction energy 44 kJ/mol